Computed reactions, easiest found (gas phase, electronic energies; relative to separate molecules; products apart, ions in contact; closed-shell steps only)

**N#CC=[N+]([O-])[O-]**

| product | barrier (kJ/mol) | reaction energy (kJ/mol) |
|---|---|---|
| N#C[C-][N+](=O)O | 207 ± 2 | +127 ± 2 |
| C#[N+][O-].N#C[O-] | 273 ± 2 | -74 ± 2 |

**C=C/C=C/C(F)F.CO**

| product | barrier (kJ/mol) | reaction energy (kJ/mol) |
|---|---|---|
| C=CCC(OC)C(F)F | 233 ± 3 | -50 ± 3 |

**C/C=C\c1ccc(Cl)cc1.C=CO**

| product | barrier (kJ/mol) | reaction energy (kJ/mol) |
|---|---|---|
| CC(CC=O)Cc1ccc(Cl)cc1 | 126 ± 4 | -133 ± 4 |

**CB(P)C(C)(O)O**

| product | barrier (kJ/mol) | reaction energy (kJ/mol) |
|---|---|---|
| C[B-](=P)C(C)(O)[OH2+] | 160 ± 2 | +157 ± 2 |
| C[BH-](P)CC(O)=[OH+] | 171 ± 2 | +55 ± 2 |
| CB(P)C(C)=O.O | 193 ± 2 | +35 ± 2 |
| C.CC1(O)OB1P | 214 ± 2 | +21 ± 2 |
| CB=P.CC(O)O | 242 ± 2 | +112 ± 2 |

**C/C=C\N.c1c[nH]cn1**

| product | barrier (kJ/mol) | reaction energy (kJ/mol) |
|---|---|---|
| C[C@H](C=N)[C@H]1CN=CN1 | 173 ± 3 | -22 ± 3 |
| C[C@H](C=N)[C@H]1CNC=N1 | 181 ± 3 | -22 ± 3 |
| C[C@H](C=N)[C@@H]1CN=CN1 | 185 ± 3 | -24 ± 3 |
| C[C@H](CN)[C@H]1C=NC=N1 | 216 ± 3 | -17 ± 3 |

**NC1=CONC1.NC1=NC1N**

| product | barrier (kJ/mol) | reaction energy (kJ/mol) |
|---|---|---|
| N=C1CNO[C@H]1[C@@]1(N)N[C@@H]1N | 68 ± 3 | -132 ± 3 |
| NC1=C(N)N1C1(N)CNOC1 | 178 ± 3 | +58 ± 3 |
| N[C@H]1CNO[C@@H]1NC1=N[C@H]1N | 183 ± 3 | -94 ± 3 |